Isomers by computed energy, kcal/mol (electronic energies, gas phase; best shapes found; machine-learned potential, ±0.7 kcal/mol)

CC(=S)C(=O)SC(C)C < C=C(S)C(=O)SC(C)C < CC(=S)C(=S)OC(C)C < C=C([S-])/C(O)=[S+]/C(C)C
0.0, 1.5, 10.8, 38.8